Calculated reactions, lowest barriers found (electronic energies, gas phase; products apart; ±0.5 kcal/mol)

Start: C/C=C/NC(C)N

| product | reaction energy (kcal/mol) | barrier (kcal/mol) |
|---|---|---|
| CC=N.CCC=N | 14.4 | 49.3 |
| C/C=C/[N-]C(C)[NH3+] | 47.4 | 50.9 |
| C/C=C/N=C/C.N | 10.5 | 54.6 |
| C/C=C/N.CC=N | 16.6 | 61.5 |
| CC/C=N/C(C)N | -4.3 | 68.6 |
| C/C=C/N.C=CN | 19.6 | 75.0 |
| C[C@H]1NC[C@@H](C)N1 | -7.5 | 82.7 |
| C[C@H]1NC[C@H](C)N1 | -7.5 | 101.2 |

Start: C[C@@](F)(S)[C@@]1(C)C=C1O

| product | reaction energy (kcal/mol) | barrier (kcal/mol) |
|---|---|---|
| C[C@@](F)([S-])[C@@]1(C)CC1=[OH+] | 22.9 | 28.0 |
| C[C@]12C[C@@]1(O)S[C@@]2(C)F | -26.7 | 29.1 |
| C[C@@H](C=C=O)[C@](C)(F)S | -40.0 | 60.2 |
| C[C@@](F)(S)[C@@]1(C)CC1=O | -20.5 | 67.2 |

Start: C=CCO[C@H]1C(=C)C[C@@]1(C)O

| product | reaction energy (kcal/mol) | barrier (kcal/mol) |
|---|---|---|
| C=CCO/C=C(\C)CC(C)=O | -17.6 | 41.7 |
| C=CCOC(C(=C)C)C(C)=O | -15.0 | 75.9 |